Calculated barriers (gas phase, no zero-point energy; relative to separate molecules; closed-shell steps only)

Reactions of C/C(C#N)=C\S.NC/C(S)=C\F

| product | barrier (kJ/mol) |
|---|---|
| C[C@](C#N)(C=S)[C@H](F)[C@H](S)CN | 110 ± 4 |

Reactions of CC1NCCC1(C)C

| product | barrier (kJ/mol) |
|---|---|
| C=CC(C)(C)CCN | 286 ± 2 |
| CC1[NH2+]C[CH-]C1(C)C | 318 ± 2 |
| CC1=NCCC1(C)C.[H][H] | 416 ± 2 |
| C/C=N/CCC(C)C | 426 ± 2 |
| C=C(C)CCNCC | 437 ± 2 |
| C=NC(C)C(C)(C)C | 459 ± 2 |

Reactions of [O-]C1=C=CC(=[SH+])C1

| product | barrier (kJ/mol) |
|---|---|
| C=C(S)C=C=C=O | 26 ± 9 |
| O=C1C=CC(=S)C1 | 198 ± 9 |

Reactions of C[C@@]1(Br)C[C@](C)(Br)N1

| product | barrier (kJ/mol) |
|---|---|
| Br.CC1=NC(C)(Br)C1 | 101 ± 2 |